Calculated reactions, lowest barriers found (gas phase, electronic energies; reactants and products apart; closed-shell steps only; from a machine-learned potential)

reactant: O=C(O)SC(=O)F
product: O=C(F)OC(O)=S
barrier: 128 ± 2 kJ/mol
reaction energy: +50 ± 2 kJ/mol

reactant: O=C(O)SC(=O)F
product: O=C(O)OC(F)=S
barrier: 152 ± 2 kJ/mol
reaction energy: +56 ± 2 kJ/mol

reactant: O=C(O)SC(=O)F
product: O=C(F)S.O=C=O
barrier: 162 ± 2 kJ/mol
reaction energy: -54 ± 2 kJ/mol

reactant: O=C(O)SC(=O)F
product: O=C(O)F.O=C=S
barrier: 185 ± 2 kJ/mol
reaction energy: -52 ± 2 kJ/mol

reactant: CCC1(F)CCO1
product: CCC1=CCO1.F
barrier: 234 ± 2 kJ/mol
reaction energy: +111 ± 2 kJ/mol

reactant: CCC1(F)CCO1
product: C=C.CCC(=O)F
barrier: 253 ± 2 kJ/mol
reaction energy: -7 ± 2 kJ/mol

reactant: CCC1(F)CCO1
product: C=C(F)CC.C=O
barrier: 279 ± 2 kJ/mol
reaction energy: +86 ± 2 kJ/mol

reactant: CCC1(F)CCO1
product: CC/C(F)=C\CO
barrier: 389 ± 2 kJ/mol
reaction energy: +14 ± 2 kJ/mol

reactant: CCC1(F)CCO1
product: CC/C(F)=C/CO
barrier: 393 ± 2 kJ/mol
reaction energy: +7 ± 2 kJ/mol

reactant: CC/C=C\N1CPCC1S
product: CC/C=C\[NH+]1CPCC1[S-]
barrier: 132 ± 3 kJ/mol
reaction energy: +82 ± 3 kJ/mol

reactant: CC/C=C\N1CPCC1S
product: C/C=C\C=N\C(S)CPC
barrier: 272 ± 9 kJ/mol
reaction energy: +22 ± 3 kJ/mol

reactant: BrCC1OCCS1
product: BrC1CSCCO1
barrier: 163 ± 2 kJ/mol
reaction energy: -9 ± 2 kJ/mol

reactant: BrCC1OCCS1
product: Br.C=C1OCCS1
barrier: 263 ± 2 kJ/mol
reaction energy: +67 ± 2 kJ/mol

reactant: BrCC1OCCS1
product: SCCO/C=C/Br
barrier: 280 ± 2 kJ/mol
reaction energy: +83 ± 2 kJ/mol

reactant: BrCC1OCCS1
product: OCCS/C=C/Br
barrier: 296 ± 2 kJ/mol
reaction energy: +58 ± 2 kJ/mol

reactant: BrCC1OCCS1
product: C=CSC(O)CBr
barrier: 327 ± 2 kJ/mol
reaction energy: +44 ± 2 kJ/mol

reactant: BrCC1OCCS1
product: C=COC(S)CBr
barrier: 330 ± 9 kJ/mol
reaction energy: +70 ± 2 kJ/mol

reactant: CC[C@H](C)O[C@H](N)Cl
product: CCC(C)OC=N.Cl
barrier: 57 ± 2 kJ/mol
reaction energy: +38 ± 2 kJ/mol

reactant: CC[C@H](C)O[C@H](N)Cl
product: C=CCC.NC(O)Cl
barrier: 293 ± 2 kJ/mol
reaction energy: +83 ± 2 kJ/mol

reactant: FC(Cl)=C=C1CCS1
product: Cl.FC#CC1=CCS1
barrier: 232 ± 2 kJ/mol
reaction energy: +131 ± 2 kJ/mol

reactant: FC(Cl)=C=C1CCS1
product: C=C=C=C(F)Cl.C=S
barrier: 239 ± 9 kJ/mol
reaction energy: +166 ± 2 kJ/mol

reactant: FC(Cl)=C=C1CCS1
product: C=C.FC(Cl)=C=C=S
barrier: 264 ± 9 kJ/mol
reaction energy: +98 ± 2 kJ/mol

reactant: FC(Cl)=C=C1CCS1
product: ClC#CC1=CCS1.F
barrier: 265 ± 2 kJ/mol
reaction energy: +66 ± 2 kJ/mol

reactant: FC(Cl)=C=C1CCS1
product: FC1(Cl)C#CCCS1
barrier: 278 ± 2 kJ/mol
reaction energy: +63 ± 2 kJ/mol

reactant: FC(Cl)=C=C1CCS1
product: F/C(Cl)=C/C1=CCS1
barrier: 313 ± 2 kJ/mol
reaction energy: -67 ± 2 kJ/mol

reactant: C=C1B(C=O)CC1=S
product: C=C1B2OC2CC1=S
barrier: 163 ± 2 kJ/mol
reaction energy: -47 ± 2 kJ/mol

reactant: C=C1B(C=O)CC1=S
product: C=C1B(C=O)C=C1S
barrier: 215 ± 2 kJ/mol
reaction energy: -20 ± 2 kJ/mol

reactant: N/N=C\Cl.Nc1ccnoc1=O
product: NC1=CC=NOC1(O)N/N=C\Cl
barrier: 180 ± 4 kJ/mol
reaction energy: +7 ± 4 kJ/mol

reactant: N/N=C\Cl.Nc1ccnoc1=O
product: N=C1C(=O)ON=C[C@H]1[C@H](Cl)NN
barrier: 192 ± 4 kJ/mol
reaction energy: +25 ± 4 kJ/mol

reactant: N/N=C\Cl.Nc1ccnoc1=O
product: N=N[C@H](Cl)[C@]1(N)CC=NOC1=O
barrier: 193 ± 4 kJ/mol
reaction energy: +30 ± 4 kJ/mol

reactant: N/N=C\Cl.Nc1ccnoc1=O
product: N=N[C@H](Cl)[C@@]1(N)CC=NOC1=O
barrier: 195 ± 4 kJ/mol
reaction energy: +26 ± 4 kJ/mol

reactant: N/N=C\Cl.Nc1ccnoc1=O
product: N=C1C(=O)ON=CC1N(N)CCl
barrier: 212 ± 4 kJ/mol
reaction energy: +47 ± 4 kJ/mol

reactant: N/N=C\Cl.Nc1ccnoc1=O
product: NC1(N/N=C\Cl)CC=NOC1=O
barrier: 254 ± 4 kJ/mol
reaction energy: -10 ± 4 kJ/mol